Lowest calculated barriers found (gas phase, electronic energies; reactants and products apart)

CC1(C=O)C/C1=N/O
- CC(O)(C=O)CC#N: Ea = 158 ± 9 kJ/mol   reaction energy -271 ± 2 kJ/mol
- C[C@]12C[C@@]1(N=O)[C@@H]2O: Ea = 161 ± 2 kJ/mol   reaction energy +108 ± 2 kJ/mol
- C/C(C=C=NO)=C/O: Ea = 208 ± 2 kJ/mol   reaction energy +6 ± 2 kJ/mol
- CC1(C=O)C/C1=[NH+]/[O-]: Ea = 246 ± 2 kJ/mol   reaction energy +61 ± 2 kJ/mol

N[C@]1(O)CCO[C@@]12CO2
- N.O=C1CCOC12CO2: Ea = 164 ± 3 kJ/mol   reaction energy +51 ± 3 kJ/mol
- N[C@]12CCO[C@@]1(CO)O2: Ea = 177 ± 3 kJ/mol   reaction energy -6 ± 3 kJ/mol
- N[C@]1(O)CCO[C@@H]1C=O: Ea = 220 ± 3 kJ/mol   reaction energy -53 ± 3 kJ/mol
- N=C1CCOC12CO2.O: Ea = 245 ± 3 kJ/mol   reaction energy +62 ± 3 kJ/mol
- C=C=O.NC(=O)CCO: Ea = 247 ± 9 kJ/mol   reaction energy -49 ± 3 kJ/mol
- NC(=O)CCO.[C]1CO1: Ea = 291 ± 3 kJ/mol   reaction energy +209 ± 3 kJ/mol

C[C@H]([SiH3])[C@H]1CS1
- C/C=C\CS[SiH3]: Ea = 166 ± 2 kJ/mol   reaction energy -50 ± 2 kJ/mol
- CC([SiH3])/C=C/S: Ea = 231 ± 9 kJ/mol   reaction energy +14 ± 2 kJ/mol
- C/C([SiH3])=C/CS: Ea = 234 ± 2 kJ/mol   reaction energy +12 ± 2 kJ/mol
- C=C(S)C(C)[SiH3]: Ea = 256 ± 9 kJ/mol   reaction energy +11 ± 2 kJ/mol
- CC([SiH3])CC=S: Ea = 301 ± 9 kJ/mol   reaction energy +16 ± 2 kJ/mol

C1=CNPC1.N=CC#CN=S
- N=C[C@]1(C#[N+][S-])[C@H]2CPN[C@H]21: Ea = -11 ± 9 kJ/mol   reaction energy -226 ± 9 kJ/mol

CC1=C(O)C1.O=c1oocc1S
- C[C@H]1C[C@]1(O)[C@@H]1OOC(=O)C1=S: Ea = 46 ± 4 kJ/mol   reaction energy -158 ± 4 kJ/mol
- C=C(C)C=O.Oc1o[o+]cc1[S-]: Ea = 62 ± 4 kJ/mol   reaction energy -84 ± 4 kJ/mol
- CC1=C[C@]1(O)O[C@@H]1OOC=C1S: Ea = 182 ± 4 kJ/mol   reaction energy +10 ± 4 kJ/mol

CCC(O)(F)N(C)ON=O
- CCC(=O)N(C)ON=O.F: Ea = 124 ± 3 kJ/mol   reaction energy +4 ± 3 kJ/mol
- CCC(F)(ON=O)N(C)O: Ea = 162 ± 3 kJ/mol   reaction energy +38 ± 3 kJ/mol
- C=NC(O)(F)CC.O=NO: Ea = 205 ± 3 kJ/mol   reaction energy -67 ± 3 kJ/mol
- CN(O)C(O)(F)CCN=O: Ea = 266 ± 3 kJ/mol   reaction energy -8 ± 3 kJ/mol